Isomers by computed energy, kcal/mol (gas phase, electronic energies; best shapes found; ±0.7 kcal/mol)

| isomer | energy |
|---|---|
| NCC1(O)C=NCCC1=O | 0.0 |
| C=NCCC(=O)/C(O)=C/N | 7.0 |
| O[C@]12C=NCC[C@@]1(O)NC2 | 12.3 |
| NCC1(O)C=[NH+]CC=C1[O-] | 31.6 |